Lowest calculated barriers found (gas phase, no zero-point energy; relative to the pair in contact; products in contact; ±0.6 kcal/mol)

**COCc1ccc(C(F)(F)F)cc1.O=[N+]=O**
1. COCC1=C[C@@H]2O[N+](=O)[C@H]1C=C2C(F)(F)F; barrier 12.7 kcal/mol   energy change 1.4 kcal/mol  ([4+2] cycloaddition)

---

**COCCCl.[CH2-]C#N**
1. COCCCC#N.[Cl-]; barrier 10.9 kcal/mol   energy change -51.5 kcal/mol  (substitution at carbon)
2. C=COC.CC#N.[Cl-]; barrier 19.4 kcal/mol   energy change -39.2 kcal/mol  (loss of chloride)
3. CC#N.COC[CH-]Cl; barrier 21.4 kcal/mol   energy change 15.2 kcal/mol  (hydrogen transfer between molecules)
4. CC#N.[CH2-]OCCCl; barrier 30.8 kcal/mol   energy change 28.1 kcal/mol  (hydrogen transfer between molecules)
5. C[O-].N#CCCCCl; barrier 36.4 kcal/mol   energy change -9.2 kcal/mol  (substitution at carbon)